[R]CC(=O)Cl: calculated barriers against R (electronic energies, gas phase; closed-shell steps only; lowest routes found; from a machine-learned potential, ±0.6 kcal/mol)

R = methyl: CCC(=O)Cl → CC(Cl)C=O

R,barrier relative to R = H / kcal/mol,reaction energy / kcal/mol
2-thienyl,-24.1,12.9
methylthio,0.9,12.8
H,0.0,15.8
4-fluorophenyl,-19.1,13.2
2-hydroxyethyl,-2.8,13.1
methyl,-2.3,12.8
isopropenyl,-16.2,13.0
4-pyridyl,-12.8,13.5
4-methoxyphenyl,-23.4,12.8
trimethylsilyl,-14.0,14.9
2-furyl,-24.0,13.6
4-methylphenyl,-19.8,14.1
difluoromethyl,1.7,15.6
(R = H: 89.3 kcal/mol)